Easiest calculated reactions found for FC(F)(F)c1ccco1, by partner (gas phase, no zero-point energy; relative to the pair in contact; products in contact; from a machine-learned potential, ±0.7 kcal/mol)

protonated formaldehyde: C=O.FC(F)(F)C1=[O+]C=CC1, barrier 9.0 kcal/mol, ΔE 1.8 kcal/mol
acetylium: C=C=O.FC(F)(F)C1=[O+]CC=C1, barrier 27.0 kcal/mol, ΔE 17.9 kcal/mol
hydronium: F.FC(F)=C1C=CC=[O+]1.O, barrier 2.9 kcal/mol, ΔE -7.1 kcal/mol
chloride: [O-]/C(=C\C=C\Cl)C(F)(F)F, barrier 43.1 kcal/mol, ΔE 16.8 kcal/mol
hydroxide: FC(F)(F)c1cc[c-]o1.O, barrier 0.3 kcal/mol, ΔE -5.6 kcal/mol